[R]C#C with dimethylborane (addition): computed barriers against R (electronic energies, gas phase; relative to separate molecules; lowest routes found; ±0.6 kcal/mol)

R = methoxycarbonyl: C#CC(=O)OC.CBC → C=C(B(C)C)C(=O)OC

barrier, kcal/mol
C#COC(F)(F)F.CBC → C=C(OC(F)(F)F)B(C)C: 5
C#CC(=O)OC.CBC → C=C(B(C)C)C(=O)OC: 5
C#CCC(C)=O.CBC → C=C(CC(C)=O)B(C)C: 5
C#CCOC.CBC → C=C(COC)B(C)C: 6
C#CCl.CBC → C=C(Cl)B(C)C: 7
C#C.CBC → C=CB(C)C: 7